Lowest calculated barriers found (electronic energies, gas phase; relative to separate molecules; closed-shell steps only; from a machine-learned potential, ±0.05 eV)

reaction, barrier, reaction energy (eV)
C1C2SSSN12.C=CN(O)CC1=NOO1 >> ON(CC1=NOO1)[C@@H]1C[C@H]1[C@@H]1NSSS1  3.26  -1.01